Calculated relative energies of isomers, kcal/mol (gas phase, electronic energies; best shapes found; ±0.5 kcal/mol)

| isomer | energy |
|---|---|
| CNc1ccc[nH]1 | 0.0 |
| CNC1=NCC=C1 | 3.1 |
| C/N=C1/CC=CN1 | 7.5 |
| C/N=C1\C=CCN1 | 8.1 |
| CNC1C=CC=N1 | 16.2 |
| C1=CC2(CN2)NC1 | 31.2 |
| C[NH2+]c1ccc[n-]1 | 31.2 |
| C[N-]C1=CC=C[NH2+]1 | 47.3 |

---

| isomer | energy |
|---|---|
| CCC(=O)C1=NCCC1 | 0.0 |
| C/C=C(\O)C1=NCCC1 | 3.0 |
| CC/C(O)=C1/CCC=N1 | 9.2 |
| C=C(/N=C\C)C(=O)CC | 19.6 |
| C=N/C(=C\C)C(=O)CC | 21.4 |
| C=CC(N=C)C(=O)CC | 27.4 |
| C/C=C1/OC12CCCN2 | 36.1 |